Addition, calculated (electronic energies, gas phase; relative to separate molecules; closed-shell steps only; from a machine-learned potential)

barrier in kcal/mol
- COC#CS.O=C1N2CC12Br → COC(=C=S)[C@]1(O)N2C[C@@]21Br: 20 ± 1
- C=C(S)S.CC(=N)Cl → C=C(Cl)NC(C)(S)S: 45 ± 1
- CC(=O)C(O)Br.CC1=C2CC12 → C[C@](O)([C@H](O)Br)[C@@]1(C)C2=C[C@H]21: 26 ± 1
- CC1=NC/1=N\CF.N=NC(=O)C=O → C=C1/C(=N/CF)N1C(O)(C=O)N=N: 30 ± 1
- C=C=C(N)N.CN1CC(O)=N1 → C=C(C(=N)N)C1(O)CN(C)N1: 13 ± 1
- C=CNC(F)F.C=NOCBr → CN(C/C=N\C(F)F)OCBr: 51 ± 1
- C=C/C=C\F.C=CCCCF → C=CC(CF)C/C=C/CCF: 40 ± 1
- C=c1nnn(C)c1=C=N.CC1N2CN1C2 → Cn1nnc(CCC2N3CN2C3)c1C=N: 34 ± 2
- C=CCC=C=O.CC/C=C(/O)S → C=CCCC(=O)C(CC)C(O)=S: 21 ± 1
- C#CC(=O)CF.C/C(=C/N)CN → C=C=C(CF)OC/C(=C/N)CN: 45 ± 2
- C=COC(=O)Cl.NN/C(F)=C\S → C[C@H](OC(=O)Cl)[C@@](F)(C=S)NN: 23 ± 1
- C=C(Cl)C(=S)S.FC1CC=C1Cl → C=C(Cl)[C@H](S)S[C@@H]1CC(F)=C1Cl: 31 ± 1
- C/C=C(\C)BS.OC1(F)C=NC1 → C=C[C@](C)(BS)[C@@H]1NC[C@]1(O)F: 33 ± 1
- CC#CC(=O)S.F/N=C(\Cl)SCl → C=C=C(C(=O)S)C(Cl)(NF)SCl: 35 ± 1
- CNC#CN=O.OC1=CBCC1 → CNC=C=[N+]([O-])C1CBC=C1O: 30 ± 1
- C=C1CC12CO2.C=CCPNO → C=CCPNOC[C@H]1C[C@@]12CO2: 51 ± 1
- BCC(=O)CF.C=NC(O)F → BC/C(=C/F)OCNC(O)F: 38 ± 1
- O/C=C1\CN1.O=C=C1SC1Br → O=C[C@]1(C(=O)[C@@H]2S[C@@H]2Br)CN1: 12 ± 1
- BC1=NNS1.C=C(CF)NO → BC1=NN(CC(CF)NO)S1: 60 ± 1
- CC(N)C(O)=S.OCCC#CF → CC(N)C(=S)O/C(F)=C/CCO: 51 ± 1
- B1C[C@H]2NC[C@@H]12.CC(=S)CN → C[C@H](CN)SB1C[C@H]2NC[C@@H]12: 0 ± 1
- CC1(C=N)N=N1.CP1CC1=C=O → CP1=CC=1C(=O)C(N)C1(C)N=N1: 39 ± 1
- C1N=N[C@H]2O[C@@H]12.CCSC(F)=S → CCS[C@@](F)(S)N1C[C@@H]2OC2=N1: 73 ± 1
- CC1C=NC1=S.FC1C=CS1 → C[C@H]1C=N[C@@H]1S[C@H]1C=C(F)S1: 31 ± 1